Calculated reactions (gas phase, no zero-point energy; relative to separate molecules; closed-shell steps only; from a machine-learned potential)

# C[Si](N)(O)C=O.ClP1CC1
→ CP(Cl)C[Si](C)(N)O.[C-]#[O+]: activation energy 66 ± 1 kcal/mol


# NNCCOF
→ F.NNCC=O: activation energy 33 ± 1 kcal/mol  (loss of hydrogen fluoride)
→ C=O.F.[CH]NN: activation energy 33 ± 2 kcal/mol
→ NNCOCF: activation energy 38 ± 1 kcal/mol
→ NNCC(O)F: activation energy 45 ± 1 kcal/mol


# B[C@]1(C)OC(=C=S)[C@@H]1CC
→ CCC1[BH2-]C(C)=[O+]C1=C=S: activation energy 13 ± 1 kcal/mol  ([1,2] shift of a group)


# C=NC(C)(C)C(C)(CC)CS
→ C/C=C(/C)CS.CN=C(C)C: activation energy 50 ± 1 kcal/mol
→ CC/C(C)=C/S.CN=C(C)C: activation energy 55 ± 1 kcal/mol
→ C=C(C)C(C)(CC)CS.C=N: activation energy 70 ± 1 kcal/mol